Calculated reactions, lowest barriers found (electronic energies, gas phase; products apart; closed-shell steps only; from a machine-learned potential, ±2 kJ/mol)

Start: C=CC/C(C)=N\O

| product | barrier (kJ/mol) | reaction energy (kJ/mol) |
|---|---|---|
| C[C@H]1C[C@@]1(C)N=O | 186 | 77 |
| CC1=NOC(C)C1 | 219 | -62 |
| C=C/C=C(/C)[N-][OH2+] | 261 | 257 |
| C=CCC(=C)NO | 288 | 60 |
| CC1=NOCCC1 | 306 | -37 |
| C=CC.CC#[N+][O-] | 321 | 135 |


Start: N#CC/C=N/O

| product | barrier (kJ/mol) | reaction energy (kJ/mol) |
|---|---|---|
| N#CC/C=[NH+]/[O-] | 246 | 60 |
| N#C/C=C/NO | 261 | 31 |
| N#CCC#N.O | 263 | -110 |
| N=C1CC1N=O | 306 | 218 |
| N#CCCN=O | 321 | 60 |


Start: CC(=O)C/C(CO)=N/O

| product | barrier (kJ/mol) | reaction energy (kJ/mol) |
|---|---|---|
| C=C(CC(C)=O)N=O.O | 211 | 118 |
| C=O.CC(=O)C/C=N/O | 372 | 103 |